Easiest reactions found, calculated (gas phase, no zero-point energy; products apart; closed-shell steps only; machine-learned potential, ±0.6 kcal/mol)

**C=C/C(OC)=C(\C)CF**
  COC1=CCC1(C)CF   energy change 2.1 kcal/mol, Ea = 45.5 kcal/mol  (ring closure (ring of 4))
  C=CC(F)(OC)C(=C)C   energy change -5.4 kcal/mol, Ea = 52.8 kcal/mol  ([1,3] shift of a group)
  C=C[C-]([O+]=C)C(C)CF   energy change 42.1 kcal/mol, Ea = 59.0 kcal/mol  ([1,4] hydrogen shift)
  C=O.CC=C=C(C)CF   energy change 23.2 kcal/mol, Ea = 61.1 kcal/mol  (loss of formaldehyde)
  C=CC(=O)C(C)(C)CF   energy change -21.8 kcal/mol, Ea = 72.0 kcal/mol  ([1,3] shift of a group)

---

**C=N/C(=C\ON)CC**
  CCC1=NCNOC1   energy change -19.2 kcal/mol, Ea = 43.6 kcal/mol
  CCC1=CONCN1   energy change -15.5 kcal/mol, Ea = 47.8 kcal/mol